Easiest reactions found, calculated (gas phase, no zero-point energy; products apart; closed-shell steps only; machine-learned potential)

reaction, reaction energy, barrier (kJ/mol)
CC1OCC2(CC2)O1>>C=C.C=C=O.CC=O  114 ± 1  260 ± 1
CC1OCC2(CC2)O1>>C=COCC(=O)CC  -23 ± 1  276 ± 1
CC1OCC2(CC2)O1>>C=COCC1(O)CC1  51 ± 1  277 ± 1
CC1OCC2(CC2)O1>>C/C=C1\COC(C)O1  -52 ± 1  279 ± 8
CC1OCC2(CC2)O1>>C=COC1(CO)CC1  62 ± 1  282 ± 1
CC1OCC2(CC2)O1>>CCC1=COC(C)O1  -48 ± 1  297 ± 8
CC1OCC2(CC2)O1>>C/C=C1/COC(C)O1  -55 ± 1  390 ± 1
CC1OCC2(CC2)O1>>CC(O)OCC1=CC1  139 ± 1  400 ± 2
CC#CN1CC=NCC1>>C=CN1CCN=C=C1C  56 ± 3  243 ± 4
CC#CN1CC=NCC1>>C=C/N=C\CNC#CC  68 ± 3  310 ± 3
CC#CN1CC=NCC1>>C=C=NCCN=C=CC  29 ± 3  350 ± 9
CC(C)(C)C(O)(Cl)Cl>>CC(C)(C)C(=O)Cl.Cl  -4 ± 2  139 ± 2
CC(C)(C)C(O)(Cl)Cl>>CC(C)C.O=C(Cl)Cl  50 ± 2  372 ± 2
CC(C)(C)C(O)(Cl)Cl>>CC1(C)CC1(O)Cl.Cl  115 ± 2  484 ± 3
CC(C)(C)C(O)(Cl)Cl>>CC(C)(O)C(C)(Cl)Cl  0 ± 2  485 ± 2
CC[C@](F)([C@@H](C)N)P(C)CF>>C/C=C(\C(C)N)P(C)CF.F  39 ± 3  236 ± 3
CC[C@](F)([C@@H](C)N)P(C)CF>>CC/C(=C(/C)N)P(C)CF.F  4 ± 3  243 ± 3
CC[C@](F)([C@@H](C)N)P(C)CF>>C=CC(F)(CC)P(C)CF.N  60 ± 3  298 ± 3
CC[C@](F)([C@@H](C)N)P(C)CF>>C[C@@H](N)[C@@]1(F)CCCP1C.F  -56 ± 3  320 ± 4
CC[C@](F)([C@@H](C)N)P(C)CF>>C.CCC(F)(C=N)P(C)CF  64 ± 3  353 ± 9